Calculated barriers for different R in [R]CBr with ethanol (gas phase, no zero-point energy; relative to separate molecules; closed-shell steps only; lowest routes found; ±0.4 kcal/mol)

R = bromo: BrCBr.CCO → Br.CCOCBr

barrier, kcal/mol
CBr.CCO → Br.CCOC: 55.1
CCCBr.CCO → Br.CCCOCC: 50.4
BrCBr.CCO → Br.CCOCBr: 51.6
CCO.O=C(O)CBr → Br.CCOCC(=O)O: 54.3
CCBr.CCO → Br.CCOCC: 49.1